Computed barriers for different R in [R]C=O with hydrogen sulfide (addition) (gas phase, electronic energies; relative to separate molecules; lowest routes found; from a machine-learned potential)

R = methylthio: CSC=O.S → CSC(O)S

barrier, reaction energy (kJ/mol)
- cyclopropyl  140 ± 2  -37 ± 2
- carbamoyl  153 ± 2  -62 ± 2
- methylsulfonyl  134 ± 2  -77 ± 2
- trifluoromethyl  148 ± 2  -73 ± 2
- dimethylamino  110 ± 2  26 ± 2
- vinyl  146 ± 2  -38 ± 1
- fluoro  184 ± 1  -10 ± 1
- 4-(trifluoromethyl)phenyl  145 ± 4  -38 ± 4
- 2-furyl  137 ± 2  -33 ± 2
- 4-pyridyl  148 ± 3  -42 ± 3
- allyl  150 ± 2  -55 ± 2
- H  155 ± 1  -69 ± 1
- methylthio  154 ± 2  -10 ± 2
- methyl  151 ± 1  -49 ± 1
- dimethylphosphino  134 ± 2  -54 ± 2